Calculated relative energies of isomers, kcal/mol (gas phase, no zero-point energy; best shapes found; from a machine-learned potential)

isomer,energy
O=C(O)/C=N\Cc1ccccc1,0.0
OC(O)=C/N=C/c1ccccc1,5.5 ± 0.8
OC1=CN2C[C@]3(C=CC=C[C@H]23)O1,75.7 ± 0.9

isomer,energy
C/N=C1\C[C@H]1[C@@](O)(F)C=O,0.0
C/N=C1/C[C@H]1[C@@](O)(F)C=O,1.6 ± 0.7
CN1OC[C@](O)(F)[C@@H]2C=C21,55.9 ± 0.7

isomer,energy
CSC1C=COC=C1,0.0
CSC1C=CC=CO1,2.0 ± 0.6
C=C/C(=C\C=O)SC,5.0 ± 0.6
CSC1=C[C@H]2O[C@H]2C1,11.1 ± 0.6

isomer,energy
C/[S+]=C1\CCC(C)C1,0.0
CC1CCC2C1[S+]2C,2.1 ± 0.6
C=C1CCC([SH+]C)C1,14.7 ± 0.6
CSC1CC[C+](C)C1,22.0 ± 0.6
C=C(C)CC1C[S+]1C,23.5 ± 0.6

isomer,energy
CC(O)C1=NCC=C1,0.0
C#C/C(=N\C)C(C)O,37.2 ± 0.6
C=C=C(N=C)C(C)O,41.9 ± 0.6

isomer,energy
C=CB(C(=C)N)C1[BH2-][OH+]1,0.0
BC(O)B(C=C)C(=C)N,9.2 ± 0.6
BC(O)B(C=C)C(C)=N,10.6 ± 0.6
C=CB([BH2-]C=[OH+])C(=C)N,19.9 ± 0.6
B[C@H]1O[C@H](C)B1C(=C)N,20.6 ± 0.6

isomer,energy
CCCCOS(=O)(=O)O,0.0
CCCC[OH+]S(=O)(=O)[O-],15.2 ± 0.6
CC1CCOS1(=O)(O)O,39.2 ± 0.7

isomer,energy
CC1CC[C+](C(C)C)C1,0.0
C[C+]1CCCC1C(C)C,1.1 ± 0.4
C[C+]1CCC(C(C)C)C1,2.3 ± 0.4
CC(C)[C@H]1C[CH+][C@H](C)C1,15.0 ± 0.4
C[CH+]C[C@H]1CC[C@H](C)C1,15.9 ± 0.4

isomer,energy
C[C@]12CC[C@H](C=[O+]1)C2,0.0
C[C@H]1CC[C@H](C#[O+])C1,3.0 ± 0.3
C[C+]1CCC(C=O)C1,18.5 ± 0.3
O=CC1CC[CH+]CC1,35.1 ± 0.3
C[C@H]1C[CH+][C@H](C=O)C1,35.9 ± 0.3

isomer,energy
C/N=C/O,0.0
C=NCO,14.2 ± 0.3
CN1CO1,55.6 ± 0.3